Isomers, calculated energies in kcal/mol (gas phase, electronic energies; best shapes found; from a machine-learned potential, ±0.6 kcal/mol)

O=C=C(C(=O)Cl)C1CC1 < O=C(Cl)/C=C1/O[C@H]2C[C@@H]12 < O=C(Cl)C#COC1CC1 < O=C(Cl)[C@H]1[C]O[C@@H]2C[C@@H]21
0.0, 23.7, 49.3, 50.1